Loss of water: 15 computed examples (gas phase, electronic energies; products apart; closed-shell steps only)

reaction energy, barrier in kJ/mol
- N#CCC(O)C(=O)CC(F)F → N#C/C=C/C(=O)CC(F)F.O: +59 ± 3, 294 ± 3
- CC(=O)NC(O)C(=O)CC(C)C → CC(=O)/N=C/C(=O)CC(C)C.O: +110 ± 4, 225 ± 4
- CC(C)CC(=O)C(O)S → CC(C)CC(=O)C=S.O: +70 ± 3, 152 ± 3
- N#CCCC(=O)C(O)CCO → C=CC(O)C(=O)CCC#N.O: +61 ± 3, 315 ± 3
- OC1(O)CC12CCCS2 → O.O=C1CC12CCCS2: +92 ± 3, 205 ± 3
- CP(C)CC(=O)C(O)S → CP(C)CC(=O)C=S.O: +69 ± 3, 152 ± 3
- C/C(O)=C/C(C)O → C/C=C\C(C)=O.O: +28 ± 1, 133 ± 1
- C=CCCC(=O)C(O)CO → C=CCCC(=O)C(=C)O.O: +29 ± 2, 287 ± 2
- O=C(CBr)C(O)CCl → O.O=C(/C=C\Cl)CBr: +70 ± 2, 298 ± 2
- OCC(F)OC=S → C=C(F)OC=S.O: +68 ± 2, 344 ± 2
- CC(=O)CC(=O)C(N)O → CC(=O)CC(=O)C=N.O: +66 ± 3, 249 ± 3
- CC(=O)C(O)CCl → CC(=O)/C=C\Cl.O: +69 ± 2, 297 ± 2
- O=C(CS)C(O)CF → O.O=C(/C=C\F)CS: +58 ± 2, 320 ± 2
- O=C(Cc1ccncc1)C(O)O → O.O=CC(=O)Cc1ccncc1: +58 ± 4, 190 ± 4
- CN(C)CC(=O)CO → C=C([O-])C=[N+](C)C.O: +134 ± 2, 301 ± 2